Easiest calculated reactions found for CC(=O)Cl, by partner (gas phase, no zero-point energy; reactants and products apart; closed-shell steps only; machine-learned potential, ±0.5 kcal/mol)

| partner | products | barrier (kcal/mol) | reaction energy (kcal/mol) |
|---|---|---|---|
| acetic acid | CC(=O)OC(C)(O)Cl | 13 | -3 |
| vinyl alcohol | CC(O)(Cl)CC=O | 19 | -18 |
| water | CC(=O)O.Cl | 22 | -9 |
| hydrogen fluoride | CC(=O)F.Cl | 25 | -3 |
| imidazole | C[C@@]1(Cl)O[C@H]2C=N[C@@H]1N2 | 30 | 19 |
| trimethylamine | CC(=O)N(C)C.CCl | 57 | -11 |